Isomers, calculated energies in kcal/mol (gas phase, electronic energies; best shapes found; ±0.6 kcal/mol)

isomer,energy
C/C(Cl)=C\C(C)(O)C=O,0.0
CC(Cl)=C=C(C)C(O)O,15.8
CC1=C([C@@](C)(O)Cl)[C@@H]1O,31.3

---

isomer,energy
O=CC(=O)C(=S)C(F)Cl,0.0
O=CC(=O)/C(=C/F)SCl,0.7
O=C=C(O)C(=S)C(F)Cl,1.7
O=CC12O[S+]1[C-]2C(F)Cl,17.9
O=CC1(Cl)OS/C1=C/F,28.2
O/C=C1/OS/C1=C(\F)Cl,33.3

---

isomer,energy
C=CC[C@@H]1NC(=O)[C@H]1C(C)C,0.0
CC(C)CC(N=C=O)C1CC1,0.1
CC(C)[C@@H]1C(=O)N[C@H]1C1CC1,5.1
CC(C)CC(=O)/N=C\C1CC1,9.6
CC(C)C(C=O)C(=N)C1CC1,16.5

---

isomer,energy
O=C1CC(Cc2ccco2)NC(=O)O1,0.0
O=C(O)C[C@@H]1NC(=O)[C@@H]1c1ccco1,12.1
O=C(O)C[C@@H]1N=C(O)[C@@H]1c1ccco1,27.7